Calculated relative energies of isomers, kcal/mol (gas phase, electronic energies; best shapes found; ±0.8 kcal/mol)

CC(=O)NCCCC(F)(F)F  0.0
C/C(O)=N\CCCC(F)(F)F  13.1
C=C(O)NCCCC(F)(F)F  25.4